Computed reactions and their energies (gas phase, electronic energies; relative to separate molecules; ±0.8 kcal/mol)

reaction, reaction energy (kcal/mol)
C#CSSSC.OC#COCS -> C=C(SSSC)C(=C=O)OCS | -77.7